Computed reactions and their energies (gas phase, electronic energies; reactants and products apart; closed-shell steps only)

N=CC(=O)O.O=c1osnc1C1CO1
→ N=CC(=O)O[C@]1(O)OSN=C1[C@@H]1CO1: reaction energy 6.2 ± 1.0 kcal/mol
→ O=C(O)/C=N/C(CO)c1nsoc1=O: reaction energy -31.6 ± 1.0 kcal/mol
→ N=CC(O)(O)N1SOC(=O)/C1=C1\CO1: reaction energy 28.6 ± 1.0 kcal/mol


C/C=C(/C)C1=CNC1C
→ C/C=C(C)\C(C=N)=C/C: reaction energy -13.9 ± 0.6 kcal/mol
→ C=C/C(C)=C1\CNC1C: reaction energy 0.8 ± 0.6 kcal/mol
→ C=CNC=C=C(C)CC: reaction energy 6.8 ± 0.6 kcal/mol
→ C.C/C=C(/C)C1=CN=C1: reaction energy 48.6 ± 0.6 kcal/mol


OCCN1CC1
→ C=CN1CC1.O: reaction energy 11.6 ± 0.4 kcal/mol
→ C1CN1.C=CO: reaction energy 18.4 ± 0.4 kcal/mol
→ O=CCN1CC1.[H][H]: reaction energy 27.8 ± 0.4 kcal/mol


C=C(C)[C@]1(OC#CO)C[C@@H]1C
→ C/C(CC(O)=C=O)=C1/CC1C: reaction energy -31.6 ± 0.4 kcal/mol


N#Cc1ccc(N2CC2Cl)cc1
→ C/C(Cl)=N/c1ccc(C#N)cc1: reaction energy -25.1 ± 0.8 kcal/mol
→ C=C(Cl)Nc1ccc(C#N)cc1: reaction energy -14.6 ± 0.8 kcal/mol
→ N#CC1=CC/C(=N\C=C\Cl)C=C1: reaction energy 11.2 ± 0.8 kcal/mol
→ N#Cc1ccc([NH+]2[CH-]C2Cl)cc1: reaction energy 50.1 ± 0.8 kcal/mol


FC(F)C1CN1C(F)F
→ C=[N+]([CH-]C(F)F)C(F)F: reaction energy 29.4 ± 0.6 kcal/mol
→ F/C=N\C(CF)C(F)F: reaction energy -7.9 ± 0.6 kcal/mol
→ F/C=N/CC(F)C(F)F: reaction energy -8.1 ± 0.6 kcal/mol
→ C/C(=N/C(F)F)C(F)F: reaction energy -11.3 ± 0.6 kcal/mol
→ FC(F)[C-]1C[NH+]1C(F)F: reaction energy 50.5 ± 0.6 kcal/mol
→ FC(F)=CCNC(F)F: reaction energy -5.8 ± 0.6 kcal/mol
→ FC(F)N1C[C@H](F)[C@H]1F: reaction energy -2.3 ± 0.6 kcal/mol


CCOC1=CC(F)CNC1
→ CCOC1=CNCC=C1.F: reaction energy 13.2 ± 0.7 kcal/mol
→ CCOC1=CC=CNC1.F: reaction energy 11.6 ± 0.7 kcal/mol
→ C=C.OC1=CC(F)CNC1: reaction energy 19.0 ± 0.7 kcal/mol
→ CC[C@H]1C(=O)CNC[C@H]1F: reaction energy -17.3 ± 0.7 kcal/mol
→ CCOC1=C[C-](F)C[NH2+]C1: reaction energy 71.2 ± 0.7 kcal/mol
→ CC[OH+]C1=CC(F)CN[CH-]1: reaction energy 81.9 ± 0.7 kcal/mol


C=CC(=C=NCOC)CBr
→ COC/N=C1/CC=C1CBr: reaction energy -0.2 ± 0.7 kcal/mol
→ C=C/C(=C\N=C)CBr.C=O: reaction energy 4.0 ± 0.7 kcal/mol
→ COCC/C=C(\C#N)CBr: reaction energy -28.1 ± 0.7 kcal/mol
→ C/C=C(\[C]/N=C\OC)CBr: reaction energy 21.8 ± 0.7 kcal/mol
→ C/C=C1/C(=N/COC)C1Br: reaction energy 22.7 ± 0.7 kcal/mol